Computed reactions, easiest found (gas phase, no zero-point energy; products apart; closed-shell steps only; machine-learned potential)

**N#Cc1ccc(C=[NH2+])cc1**
1. N#CC1=CCC(C=N)=C[CH+]1; ΔE 48.9 ± 0.7 kcal/mol   barrier 56.9 ± 0.7 kcal/mol

**CC[C@](N)(F)[C@@H](N)PC**
1. CC/C(N)=C(/N)PC.F; ΔE 11.4 ± 0.6 kcal/mol   barrier 34.0 ± 0.6 kcal/mol
2. CCC(=N)C(N)PC.F; ΔE 13.5 ± 0.6 kcal/mol   barrier 38.1 ± 0.6 kcal/mol
3. CCC(N)(F)C=N.CP; ΔE 20.7 ± 0.6 kcal/mol   barrier 61.0 ± 0.7 kcal/mol
4. CCC([NH3+])(F)[C-](N)PC; ΔE 61.3 ± 0.6 kcal/mol   barrier 71.1 ± 0.6 kcal/mol
5. C/C=C(\F)C(N)PC.N; ΔE 22.9 ± 0.6 kcal/mol   barrier 76.1 ± 0.6 kcal/mol
6. CC.CPC(N)C(=N)F; ΔE 17.5 ± 0.6 kcal/mol   barrier 105.2 ± 0.6 kcal/mol
7. CCC(N)F.CPC=N; ΔE 21.9 ± 0.6 kcal/mol   barrier 106.0 ± 0.6 kcal/mol

**C[C@H](S)O[C@@]1(F)CCCOC1**
1. CC=S.OC1(F)CCCOC1; ΔE 13.6 ± 0.8 kcal/mol   barrier 42.7 ± 0.8 kcal/mol
2. C=CS.OC1(F)CCCOC1; ΔE 16.3 ± 0.8 kcal/mol   barrier 70.0 ± 0.8 kcal/mol
3. CC(O)S.FC1=COCCC1; ΔE 23.2 ± 0.8 kcal/mol   barrier 82.5 ± 0.8 kcal/mol
4. C=CC[C@@](F)(CO)O[C@H](C)S; ΔE 12.0 ± 0.8 kcal/mol   barrier 83.9 ± 0.8 kcal/mol

**CB1CC=N/C1=C(\C)Cl**
1. CB1CC=N[C@]12C[C@H]2Cl; ΔE 16.2 ± 0.6 kcal/mol   barrier 70.0 ± 2.1 kcal/mol

**NCC(=S)C(=S)SN**
1. NSC1(S)NCC1=S; ΔE 18.4 ± 0.6 kcal/mol   barrier 45.7 ± 0.6 kcal/mol
2. N=[S+]C(=S)C([S-])CN; ΔE 46.0 ± 2.1 kcal/mol   barrier 62.4 ± 2.1 kcal/mol
3. NS/C(S)=C1/CNS1; ΔE 23.9 ± 0.6 kcal/mol   barrier 71.0 ± 0.6 kcal/mol
4. [NH+]#[SH]=C([S-])C(=S)CN; ΔE 49.4 ± 0.6 kcal/mol   barrier 78.7 ± 2.1 kcal/mol

**C[C@H](S[C@@H](N)O)C(=N)O**
1. CC(S)C(=N)O.NC=O; ΔE -0.6 ± 0.6 kcal/mol   barrier 29.2 ± 0.6 kcal/mol
2. C[C@H](S[C@@H](N)O)C(N)=O; ΔE -12.1 ± 0.6 kcal/mol   barrier 34.8 ± 0.6 kcal/mol
3. CC(SC=O)C(=N)O.N; ΔE 4.2 ± 0.6 kcal/mol   barrier 38.5 ± 0.6 kcal/mol
4. C[C@@H]1S[C@H](O)N[C@]1(N)O; ΔE -7.5 ± 0.7 kcal/mol   barrier 52.3 ± 0.7 kcal/mol
5. CC(SC=N)C(=N)O.O; ΔE 13.7 ± 0.6 kcal/mol   barrier 54.4 ± 0.7 kcal/mol